Loss of methylamine: 6 computed examples (gas phase, electronic energies; products apart; closed-shell steps only; machine-learned potential, ±0.03 eV)

(barrier, reaction energy; eV)
C=C(C)C(C)(N)NC | C=C(C)C(C)=N.CN | 2.36 | +0.46
CC[C@@H](C)[C@@H](C)OCN | CCC(C)C(C)=O.CN | 2.97 | +0.19
CCOCC(N)NC | CCOCC=N.CN | 2.46 | +0.81
CNO/C=C/CCSC | CN.CSCCC=C=O | 3.13 | -1.07
CNCC(C)COC | C=C(C)COC.CN | 3.17 | +0.75
CNC(O)(C#CC=S)OC | CN.COC(=O)C#CC=S | 1.68 | +0.08